[3+2] cycloaddition, calculated barrier and reaction energy (gas phase, no zero-point energy; relative to separate molecules; from a machine-learned potential, ±3 kJ/mol)

barrier, reaction energy in kJ/mol
O=[O+][O-].[N-]=[N+]=Cc1ccc([N+](=O)[O-])cc1 → [N-]=[N+]=CC1=CC=C([N+](=O)[O-])[C@@H]2OOO[C@H]12: 54, -94
Oc1ccccc1.[N-]=[N+]=CN → N[C@@H]1N=N[C@H]2C(O)=CC=C[C@@H]12: 78, -54
C=COC.[N-]=[N+]=CCF → CO[C@@H]1CN=N[C@H]1CF: 85, -141
N#CCC=[N+]=[N-].c1cc[nH]c1 → N#CC[C@@H]1N=N[C@H]2C=CN[C@H]21: 98, -78
[N-]=[N+]=CC=O.c1c[nH]cn1 → O=C[C@@H]1N=N[C@H]2NC=N[C@@H]12: 121, -44
Nc1ccccc1.[N-]=[N+]=CC(F)(F)F → N[C@@]12C=CC=C[C@@H]1N=N[C@@H]2C(F)(F)F: 140, -1